Calculated reactions, lowest barriers found (gas phase, no zero-point energy; products apart; closed-shell steps only)

BO[C@@H](F)C[C@H](C)CC=N

| product | reaction energy (kJ/mol) | barrier (kJ/mol) |
|---|---|---|
| BOC(F)CC=C.C=CN | +111 ± 3 | 236 ± 3 |
| BOC(F)/C=C\C.C=CN | +117 ± 3 | 242 ± 3 |
| BO.CC(/C=C\F)CC=N | +88 ± 3 | 309 ± 3 |
| BO.CC(/C=C/F)CC=N | +94 ± 3 | 313 ± 3 |
| BOC(F)CC(=C)C.C=N | +113 ± 3 | 323 ± 3 |
| BOC(F)CC(C)C.C#N | +33 ± 3 | 445 ± 9 |